Lowest calculated barriers found (electronic energies, gas phase; relative to separate molecules; from a machine-learned potential, ±0.03 eV)

Start: C=COC.NC(=O)CC(=O)Cl
→ COC(C)OC(=N)CC(=O)Cl: Ea = 1.62 eV; energy change -0.31 eV
→ COCCO/C(Cl)=C\C(N)=O: Ea = 1.98 eV; energy change 0.11 eV
→ COC(C)NC(=O)CC(=O)Cl: Ea = 2.11 eV; energy change -0.97 eV
→ COCCNC(=O)CC(=O)Cl: Ea = 3.26 eV; energy change -0.76 eV

Start: C=COC.N#Cc1ccc(CC(=O)Cl)cc1
→ CO[C@@H]1C[C@]2(C#N)C=C[C@@]1(CC(=O)Cl)C=C2: Ea = 1.69 eV; energy change 0.17 eV
→ COCCO/C(Cl)=C\c1ccc(C#N)cc1: Ea = 2.13 eV; energy change 0.22 eV
→ C=C(OC)C1C=C(C#N)CC=C1CC(=O)Cl: Ea = 2.83 eV; energy change 0.19 eV